Easiest reactions found, calculated (electronic energies, gas phase; relative to separate molecules; products in contact)

Reactions of O=C(F)Cc1ccc(C(F)(F)F)cc1.O=[O+][O-]
→ O=C(F)Cc1ccc(C(F)(F)F)cc1OOO: Ea = 34.6 ± 2.3 kcal/mol; reaction energy -45.2 ± 1.2 kcal/mol  (addition)

---

Reactions of Nc1ccccc1.O=C(O)CC(=O)F
→ O=C(F)/C=C(\[O-])O.[NH2+]=C1C=CC=CC1: Ea = 31.1 ± 1.0 kcal/mol; reaction energy 24.8 ± 1.0 kcal/mol  (hydrogen transfer between molecules)
→ N=C1C=CC=C[C@@H]1[C@@](O)(F)CC(=O)O: Ea = 32.5 ± 1.0 kcal/mol; reaction energy 13.1 ± 1.0 kcal/mol  (addition)
→ NC1=C[C@@H]2C=C[C@H]1[C@@](F)(CC(=O)O)O2: Ea = 40.7 ± 1.0 kcal/mol; reaction energy 25.8 ± 1.0 kcal/mol  ([4+2] cycloaddition)
→ N[C@H]1C=C[C@H]([C@@H](C(=O)O)C(=O)F)C=C1: Ea = 67.7 ± 1.0 kcal/mol; reaction energy 17.4 ± 1.0 kcal/mol  (addition)

---

Reactions of CS(=O)(=O)CC(=O)F.c1cc[nH]c1
→ CS(=O)(=O)CC(O)(F)n1cccc1: Ea = 49.5 ± 0.9 kcal/mol; reaction energy -10.2 ± 0.9 kcal/mol  (addition)
→ C=S(=O)(CC(=O)F)OC1C=CNC1: Ea = 69.5 ± 0.9 kcal/mol; reaction energy 54.4 ± 0.9 kcal/mol  (addition)